Calculated relative energies of isomers, kcal/mol (gas phase, no zero-point energy; best shapes found)

isomer,energy
N#CCC(N)(C#N)CCC(=O)O,0.0
N#CCC1(C#N)CCC(O)(O)N1,7.2 ± 0.8
N#CC(N)(C=C=N)CCC(=O)O,27.2 ± 0.8
N#CC1(CCC(=O)O)C[C]NN1,56.6 ± 0.8

isomer,energy
C=NNCBr,0.0
C/N=N/CBr,3.6 ± 0.3
CN/N=C/Br,4.3 ± 0.3

isomer,energy
C=C=C(C)CC(=C)OC,0.0
C#C[C@]1(C)C[C@@]1(C)OC,10.1 ± 0.4
C=C1[C@@H]2[C@@](C)(OC)[C@]12C,18.6 ± 0.4

isomer,energy
COCCC(=O)C(C)C,0.0
COCCC(O)=C(C)C,8.6 ± 0.4
COC(CCO)=C(C)C,13.3 ± 0.4

isomer,energy
CC1=C(C=N)S[SiH2]C1,0.0
C=C1C[SiH2]S/C1=C\N,1.6 ± 0.6
C=C1C[SiH2]NC=C1S,1.9 ± 0.6
C=C1C[SiH2]N[C@H]2S[C@H]12,31.2 ± 0.6
[SiH3]CC1=C([S-])C=[NH+]C1,39.0 ± 0.6
C=C(C[SiH3])C(=S)C=N,41.7 ± 0.6
C=C(C[SiH3])C(S)=C=N,48.6 ± 0.6

isomer,energy
CC1=C[C@H](O)O[C@H]1C,0.0
CC1=C[C@H](O)O[C@@H]1C,0.1 ± 0.3
C/C(=C/C=O)C(C)O,6.4 ± 0.3
C/C=C(C)\C(O)=C\O,13.1 ± 0.3
CC1=C(CO)OC1C,29.1 ± 0.3
CC(=C=CO)C(C)O,30.8 ± 0.3